Calculated reactions, lowest barriers found (gas phase, no zero-point energy; reactants and products apart; closed-shell steps only; machine-learned potential)

product, barrier, reaction energy (kcal/mol)

CO/C([SiH2]C)=C1/CC1N
C=C(C(=O)[SiH2]C)C(C)N	67.1 ± 2.1	-34.9 ± 0.6
CO/C(=C\CC=N)[SiH2]C	67.6 ± 0.7	-19.0 ± 0.7
C[SiH2]C(=O)[C@@]1(C)C[C@H]1N	70.0 ± 0.6	-30.4 ± 0.6
CO[C@@H]([SiH2]C)[C@@]12C[C@@H]1N2	95.4 ± 0.6	25.0 ± 0.7
C.COC(=[SiH2])C1=CC1N	96.8 ± 0.6	60.2 ± 0.7

CC(C)(F)OC(C)(C)CP
C=C(C)OC(C)(C)CP.F	51.1 ± 0.7	20.0 ± 0.7
CC(C)(O)F.CC(C)=CP	56.4 ± 0.7	11.3 ± 0.7
C=C(C)CP.CC(C)(O)F	57.3 ± 0.7	12.2 ± 0.7
C=C(C)OC(C)(C)F.CP	110.7 ± 0.7	19.6 ± 0.7
CCC(F)OC(C)(C)CP	141.6 ± 1.0	1.3 ± 0.7

CC(=N)C1=C(N)CCCC1C
C.CC1CCCC(N)=C1C#N	99.5 ± 0.8	2.5 ± 0.8

CO/N=C(\C)ON
C=C=NOC.NO	87.6 ± 0.6	40.6 ± 0.5

C/C(F)=C\O.N=C1C=CO1
C[C@@](F)(C=O)[C@H]1COC1=N	25.4 ± 0.7	-48.3 ± 0.7

CBOC(=C=C(C)C)SN
C=C(C)/[C-]=C(/OBC)[SH+]N	62.3 ± 0.7	61.8 ± 0.7

C#CCOC=N
C=C=CNC=O	35.4 ± 0.4	-19.5 ± 0.4
C=C=C.N=C=O	54.5 ± 0.4	-12.3 ± 0.4
C#CCO.C#N	66.6 ± 0.4	13.1 ± 0.4
C=C=COC=N	75.0 ± 0.4	0.5 ± 0.4
C#CCO.[C-]#[NH+]	76.1 ± 0.4	28.4 ± 0.4

CC1C=C(O)C=CO1
C/C=C\C(O)=C/C=O	22.0 ± 0.4	2.7 ± 0.3
CC1=CC(O)=CCO1	48.6 ± 0.3	-0.7 ± 0.3
CC1=C[C@@]2(O)C[C@H]2O1	58.0 ± 0.3	14.0 ± 0.3
OC1=CCO[C@@H]2C[C@H]12	71.2 ± 2.0	17.3 ± 0.3